Calculated start, saddle point and product (electronic energies, gas phase; machine-learned potential, ±0.6 kcal/mol)

CC(C)(CN)OC(=O)Cl → C=C(C)CN.O=C(O)Cl

19
reactant, positions in Å
C -0.243 1.031 -1.362
C -0.140 0.182 -0.110
C -1.465 0.009 0.604
C 0.935 0.742 0.813
N 1.123 -0.099 1.986
O 0.427 -1.142 -0.452
C -0.229 -1.931 -1.277
O -1.259 -1.749 -1.842
Cl 0.691 -3.417 -1.467
H 0.707 1.037 -1.895
H -0.482 2.053 -1.075
H -1.022 0.664 -2.024
H -1.810 0.991 0.930
H -2.212 -0.418 -0.058
H -1.337 -0.615 1.484
H 0.597 1.727 1.142
H 1.844 0.884 0.219
H 1.731 0.356 2.650
H 1.567 -0.966 1.717

19
transition state, 39.0 kcal/mol above the reactant
C 0.025 1.452 -1.250
C -0.228 0.696 -0.000
C -1.522 0.254 0.317
C 0.875 0.656 1.000
N 0.661 -0.354 2.014
O 0.748 -1.186 -0.899
C -0.054 -2.100 -1.097
O -1.261 -2.167 -0.813
Cl 0.613 -3.562 -1.909
H 1.033 1.286 -1.618
H -0.095 2.514 -1.014
H -0.700 1.195 -2.018
H -2.322 0.716 -0.253
H -1.467 -0.863 -0.171
H -1.707 0.063 1.367
H 0.844 1.647 1.475
H 1.825 0.584 0.465
H 1.308 -0.228 2.778
H 0.845 -1.264 1.609

19
product, 11.3 kcal/mol relative to the reactant
C -0.457 1.629 -1.229
C -0.535 0.877 0.066
C -1.634 0.221 0.454
C 0.714 0.930 0.903
N 0.654 0.077 2.080
O 1.311 -2.133 -0.081
C 0.583 -2.554 -0.926
O -0.586 -2.067 -1.295
Cl 0.960 -3.965 -1.876
H 0.338 1.230 -1.860
H -0.218 2.678 -1.044
H -1.395 1.581 -1.777
H -2.528 0.231 -0.156
H -0.771 -1.281 -0.734
H -1.659 -0.286 1.408
H 0.842 1.966 1.229
H 1.567 0.708 0.249
H 1.346 0.372 2.755
H 0.891 -0.871 1.814

Bond lengths, start to saddle to product (Å; atoms in order): C2–O6 1.48, 2.30, 3.53; C3–H14 1.09, 1.22, 2.10; O8–H14 2.42, 1.47, 0.98


C=C1CC(=N)[BH2-][NH+]1C → BN(C)C(=C)CC=N

19
reactant, positions in Å
B 0.126 -0.200 -1.412
C 0.442 1.351 -1.139
N 0.834 2.302 -1.895
C 0.225 1.652 0.345
C 0.044 0.312 0.987
C 0.501 -0.125 2.153
N -0.629 -0.551 0.015
C -0.699 -1.981 0.331
H 1.124 -0.880 -1.406
H -0.643 -0.457 -2.303
H 0.917 1.962 -2.853
H -0.687 2.250 0.453
H 1.044 2.215 0.785
H 1.054 0.550 2.788
H 0.356 -1.137 2.496
H -1.577 -0.198 -0.097
H 0.316 -2.355 0.427
H -1.185 -2.482 -0.500
H -1.255 -2.156 1.250

19
transition state, 55.1 kcal/mol above the reactant
B 0.401 -0.339 -1.388
C 0.105 1.410 -1.076
N -0.041 2.377 -1.887
C 0.482 1.537 0.377
C 0.143 0.186 0.994
C 0.256 -0.122 2.288
N -0.321 -0.676 -0.016
C -0.730 -2.017 0.330
H 1.603 -0.322 -1.391
H -0.165 -0.820 -2.325
H -0.331 2.027 -2.800
H -0.046 2.352 0.869
H 1.553 1.727 0.450
H 0.600 0.627 2.985
H 0.015 -1.101 2.671
H -0.712 0.319 -0.904
H 0.125 -2.603 0.679
H -1.149 -2.496 -0.549
H -1.481 -1.993 1.121

19
product, -7.7 kcal/mol relative to the reactant
B 0.744 -1.088 -1.350
C -0.186 2.013 -0.779
N 0.312 2.600 -1.790
C 0.693 1.354 0.248
C 0.119 0.067 0.774
C -0.416 0.025 2.003
N 0.131 -1.053 -0.087
C -0.522 -2.249 0.432
H 1.294 -0.136 -1.786
H 0.685 -2.110 -1.956
H -0.424 3.020 -2.354
H 0.776 2.037 1.095
H 1.687 1.228 -0.174
H -0.396 0.913 2.616
H -0.865 -0.857 2.426
H -1.259 1.977 -0.575
H -0.028 -2.596 1.341
H -0.468 -3.027 -0.321
H -1.568 -2.045 0.665

Changing bonds at start, saddle and product (Å; atoms numbered as listed): B1–C2 1.61, 1.80, 3.29; N7–H16 1.02, 1.39, 3.37; C2–H16 2.75, 1.37, 1.09